Calculated reactions, lowest barriers found (gas phase, no zero-point energy; reactants and products apart; closed-shell steps only; machine-learned potential)

Reactions of C=C(NCCN)OC
* CO/C(C)=N\CCN, Ea = 245 ± 2 kJ/mol, ΔE -26 ± 2 kJ/mol  ([1,3] hydrogen shift)
* C=C=NCCN.CO, Ea = 263 ± 2 kJ/mol, ΔE +118 ± 2 kJ/mol  (loss of methanol)
* C=C([N-]CCN)[OH+]C, Ea = 267 ± 2 kJ/mol, ΔE +251 ± 2 kJ/mol  ([1,3] hydrogen shift)
* CCC(=O)NCCN, Ea = 295 ± 2 kJ/mol, ΔE -144 ± 2 kJ/mol  ([1,3] shift of a group)
* C#CNCCN.CO, Ea = 376 ± 2 kJ/mol, ΔE +176 ± 2 kJ/mol  (loss of methanol)


Reactions of C1SN[C@H]2CN[C@@H]1C2
* [CH-]1SN[C@H]2C[NH2+][C@@H]1C2, Ea = 278 ± 2 kJ/mol, ΔE +223 ± 2 kJ/mol  (hydrogen shift)
* NSCC1CC=CN1, Ea = 314 ± 2 kJ/mol, ΔE +30 ± 2 kJ/mol
* C[C@]12C[C@H](CN1)NS2, Ea = 361 ± 3 kJ/mol, ΔE +2 ± 2 kJ/mol
* CNC1CC=NSC1, Ea = 401 ± 2 kJ/mol, ΔE +28 ± 2 kJ/mol
* C1C[C@H]2NC[C@@H]1NS2, Ea = 451 ± 3 kJ/mol, ΔE +6 ± 2 kJ/mol
* CC1CN=CCSN1, Ea = 457 ± 2 kJ/mol, ΔE +37 ± 2 kJ/mol
* C=NC1CCNSC1, Ea = 478 ± 2 kJ/mol, ΔE +49 ± 2 kJ/mol


Reactions of CC=C=C=CS.F/C=C1/CC1S
* CC=C=C(C=S)[C@]1(CF)C[C@H]1S, Ea = 116 ± 4 kJ/mol, ΔE -210 ± 4 kJ/mol  (addition)
* C[C@H]1C#C[C@@H](S)[C@]2(C[C@@H]2S)[C@H]1F, Ea = 120 ± 4 kJ/mol, ΔE -120 ± 4 kJ/mol  ([4+2] cycloaddition)
* CC=C=C[C@H](S)[C@H](F)C1=C(S)C1, Ea = 192 ± 4 kJ/mol, ΔE -92 ± 4 kJ/mol  (addition)


Reactions of CC1(O)CNO1.CN=C=CBr
* C/N=C(/CBr)N1CC(C)(O)O1, Ea = 174 ± 3 kJ/mol, ΔE -157 ± 3 kJ/mol  (addition)


Reactions of CCOP(C)/C(C)=C(/C)O
* C.CCO/P=C(\C)C(C)=O, Ea = 214 ± 3 kJ/mol, ΔE +49 ± 3 kJ/mol  (loss of methane)
* C.CCO/P=C(/C)C(C)=O, Ea = 216 ± 3 kJ/mol, ΔE +58 ± 3 kJ/mol  (loss of methane)
* C.CCOP(C)C(C)=C=O, Ea = 398 ± 3 kJ/mol, ΔE +62 ± 3 kJ/mol  (loss of methane)


Reactions of CCOC(=O)P.OC1CCON1
* CCOC(=O)PNC(O)CCO, Ea = 178 ± 9 kJ/mol, ΔE -232 ± 4 kJ/mol